Computed reactions, easiest found (gas phase, no zero-point energy; relative to the pair in contact; products in contact)

{"reactant": "O=[N+]([O-])/C=C\\Cl.[Br-]", "reactions_kcal_mol": [{"product": "Cl/C=C/Br.O=N[O-]", "barrier": 51.0, "reaction_energy": 22.2, "error": 0.6, "type": "substitution at carbon"}, {"product": "Br.C#CCl.O=N[O-]", "barrier": 63.6, "reaction_energy": 52.0, "error": 0.5, "type": "loss of hydrogen bromide"}]}

* * *

{"reactant": "O=[N+]([O-])/C=C/C1CC1.[OH-]", "reactions_kcal_mol": [{"product": "[O-][N+]([O-])=C/C=C\\CCO", "barrier": 14.4, "reaction_energy": -42.7, "error": 0.7}]}

* * *

{"reactant": "CN(C)/C=C/[N+](=O)[O-].[OH-]", "reactions_kcal_mol": [{"product": "CN(C)C=C=[N+]([O-])[O-].O", "barrier": 2.8, "reaction_energy": -5.3, "error": 0.6, "type": "hydrogen transfer between molecules"}, {"product": "C=[N+](C)/C=C/N([O-])[O-].O", "barrier": 4.6, "reaction_energy": -1.9, "error": 0.6, "type": "hydrogen transfer between molecules"}, {"product": "C/N=C\\C=[N+]([O-])[O-].CO", "barrier": 56.4, "reaction_energy": -29.5, "error": 0.7, "type": "substitution at carbon"}]}

* * *

{"reactant": "C=C/C=C/[N+](=O)[O-].[CH2-]C#N", "reactions_kcal_mol": [{"product": "C=C/C=C/N=O.N#CC[O-]", "barrier": 1.9, "reaction_energy": -22.9, "error": 2.1, "type": "substitution at oxygen"}]}